Isomers by computed energy, kJ/mol (electronic energies, gas phase; best shapes found; machine-learned potential, ±3 kJ/mol)

isomer,energy
CC/C=C\C1=C(Cl)CCC1,0
C=CC(/C=C\CC)=C(\C)Cl,70
C=C(Cl)C1(/C=C\CC)CC1,115
C/C=C\[C@H]1C[C@H](Cl)C12CC2,127
C/C=C/[C@H]1C2(CC2)[C@]1(C)Cl,155

isomer,energy
CC1C=NC=CC(=O)C1=O,0
C[C@H]1C(=O)C2=CC=N[C@H]1O2,138
CC1=C([O-])C2=CC=[NH+]C1O2,227

isomer,energy
CC1=C(C=N)CCB1,0
CC12BCCC1=CN2,163
CC1=C2C=[NH+][BH-]1CC2,241
CC1=C2CCBN1C2,252

isomer,energy
O=C1CSCCC1P,0
OC1=C(P)CCSC1,23
O[C@]12C[C@@]1(P)CCS2,98